Calculated relative energies of isomers, kcal/mol (gas phase, electronic energies; best shapes found)

C=C1/C(=P/C)COC1C < C=C(CC=O)C(=C)PC < C=C=C1COCCP1C < C=COCC1=C(C)P1C < C=C=C(COC=C)PC
0.0, 2.9 ± 0.6, 9.9 ± 0.6, 28.6 ± 0.6, 31.7 ± 0.6

---

CN1CN=CC1(C)C < C=NC(C)/C(C)=N/C < C=C(C)/C=N\CNC < CN1C=[NH+][CH-]C1(C)C < C[NH+]1C=N[CH-]C1(C)C
0.0, 10.8 ± 0.6, 18.7 ± 0.6, 36.5 ± 0.6, 46.2 ± 0.6

---

C1C[C@@H]2CS[C@@H]2N1 < C1=CSCNCC1 < S=CC1CCNC1 < C=NCC(C)C=S < [S-]/C=C1/CC[NH2+]C1 < S=CC1[CH-]C[NH2+]C1
0.0, 5.8 ± 0.5, 8.1 ± 0.5, 18.5 ± 0.5, 34.4 ± 0.5, 71.8 ± 0.5

---

CC/C=C/C(=O)O < CC/C=C\C(=O)O < CCCC1OC1=O
0.0, 1.8 ± 0.3, 28.9 ± 0.3